Computed activation energies (electronic energies, gas phase; relative to separate molecules; closed-shell steps only)

C[C@@H]1NCC[C@H]1Cl
→ CC1=CCCN1.Cl: barrier 233 ± 2 kJ/mol
→ CC1C=CCN1.Cl: barrier 244 ± 2 kJ/mol
→ CC1[NH2+]CC[C-]1Cl: barrier 297 ± 2 kJ/mol

---

O=COC=O.OCC1(S)C=C1
→ O=COC(O)OCC1(S)C=C1: barrier 153 ± 3 kJ/mol

---

C[C@@H](N)[C@](F)(S)C=N
→ CC(N)C(=S)C=N.F: barrier 184 ± 2 kJ/mol
→ CCN.N=CC(F)=S: barrier 294 ± 3 kJ/mol

---

OC#COC1=CCCN1P
→ OC#COC1=[N+]([PH-])CCC1: barrier 235 ± 3 kJ/mol

---

C=C(NCO)SC
→ C=O.CSC(C)=N: barrier 164 ± 2 kJ/mol
→ C=C(N)SC.C=O: barrier 197 ± 2 kJ/mol
→ CS/C(C)=N\CO: barrier 244 ± 2 kJ/mol
→ C=NC(=C)SC.O: barrier 248 ± 2 kJ/mol
→ C=C([N-]CO)[SH+]C: barrier 256 ± 2 kJ/mol
→ CCC(=S)NCO: barrier 299 ± 9 kJ/mol

---

CC1=CC[C@@]2(C)C[C@@H]12
→ CC1=CCC(C)=CC1: barrier 231 ± 1 kJ/mol
→ C=C/C(C)=C\C(=C)C: barrier 235 ± 8 kJ/mol
→ CC1=CCC(C)C=C1: barrier 235 ± 2 kJ/mol
→ CC1=CC(C)(C)C=C1: barrier 272 ± 1 kJ/mol
→ C=C1CC=C(C)CC1: barrier 280 ± 1 kJ/mol

---

C=CCCC#CC
→ CC#C[C@@H]1C[C@H]1C: barrier 305 ± 8 kJ/mol

---

C#COC(C)CSN
→ C/C=C\SN.C=C=O: barrier 139 ± 2 kJ/mol
→ C=C=O.C=CCSN: barrier 146 ± 2 kJ/mol
→ C#CO.C=CCSN: barrier 253 ± 2 kJ/mol
→ C#COC(=C)C.NS: barrier 264 ± 3 kJ/mol

---

C[C@@]1(F)O[C@@]1([SiH3])C(=O)F
→ CC1(F)OC1=C=O.F[SiH3]: barrier 161 ± 3 kJ/mol
→ CC1(F)O/C1=C(\F)O[SiH3]: barrier 181 ± 3 kJ/mol
→ CC(=O)C([SiH2]F)C(=O)F: barrier 260 ± 3 kJ/mol
→ C=C(F)C(O)([SiH3])C(=O)F: barrier 280 ± 3 kJ/mol

---

CNCOC=N.NC1=CCP1F
→ CN(COC=N)[C@@H]1CP(F)[C@H]1N: barrier 217 ± 4 kJ/mol

---

O=CC1=NCCC1O
→ O=CCCN=C=CO: barrier 212 ± 2 kJ/mol
→ O[C@@H]1O[C@H]2CCN=C12: barrier 266 ± 2 kJ/mol
→ O.O=CC1=CCC=N1: barrier 268 ± 2 kJ/mol
→ OC1[C]NCC1.[C-]#[O+]: barrier 276 ± 2 kJ/mol
→ O.O=CC1=NCC=C1: barrier 293 ± 2 kJ/mol
→ CCN=C(C=O)C=O: barrier 384 ± 2 kJ/mol
→ O/C=C1/N=CCC1O: barrier 385 ± 2 kJ/mol

---

CC=C=C(O)C(C)C#CNN
→ C/C=C/[C@@]1(O)C(=C=NN)[C@H]1C: barrier 165 ± 3 kJ/mol
→ CC=C=C(O)C(C)/C=[C-]/[NH+]=N: barrier 258 ± 3 kJ/mol
→ C.C#CC(=O)C(C)C#CNN: barrier 341 ± 3 kJ/mol